[1,4] hydrogen shift: 12 computed examples (gas phase, electronic energies; closed-shell steps only; from a machine-learned potential, ±0.7 kcal/mol)

(reaction energy; kcal/mol)
C=C/N=C(\C)C(O)S | C=C/[NH+]=C(\C)C(O)[S-] | 15.0
C/C(=N\C(Br)=C/F)NN | C/C(N/C(Br)=C\F)=[NH+]/[NH-] | 26.1
C=C(PCl)C(C)(C)/C=C/NO | C=C(PCl)C(C)(C)C/C=[NH+]\[O-] | -3.1
C/C=C(/N)OP | CCC(=[NH2+])O[PH-] | 15.3
CCC(C)C=[N+]=[N-] | CC/C(C)=C\N=N | 0.2
CC(C=[N+]=[N-])CCC(F)(F)F | C/C(=C/N=N)CCC(F)(F)F | 1.0
C=C(C(=O)CN)C(C)C | C/C(=C(/[O-])C=[NH2+])C(C)C | 18.1
CC(C=[N+]=[N-])CCC(C)(C)C | C/C(=C\N=N)CCC(C)(C)C | 0.3
CC(CCC(=O)O)N=[N+]=[N-] | C/C(CCC(=O)O)=N\N=N | 9.5
C#CCN/C(O)=C(\N)C=O | C#C[CH-]/[NH+]=C(/O)C(N)C=O | 32.4
CC(CCN(C)C)N=[N+]=[N-] | C/C(CCN(C)C)=N\N=N | 9.3
COCCC(C)N=[N+]=[N-] | COCC/C(C)=N/N=N | 10.9